Calculated barriers for different R in [R]c1ccccc1 with hydrogen cyanide (addition) (gas phase, electronic energies; relative to separate molecules; closed-shell steps only; lowest routes found; machine-learned potential, ±3 kJ/mol)

R = aminomethyl: C#N.NCc1ccccc1 → N#C[C@@H]1C=C[C@@H](CN)C=C1

barrier, kJ/mol
C#N.CCc1ccccc1 → CC[C@@H]1C=C[C@@H](C#N)C=C1: 230
C#N.C=C(C)c1ccccc1 → C=C(C)[C@@H]1C=C[C@@H](C#N)C=C1: 232
C#N.[SiH3]c1ccccc1 → N#C[C@@H]1C=C[C@@H]([SiH3])C=C1: 235
C#N.NCc1ccccc1 → N#C[C@@H]1C=C[C@@H](CN)C=C1: 235
C#N.CC(=O)Oc1ccccc1 → CC(=O)O[C@@H]1C=C[C@@H](C#N)C=C1: 239
C#N.CSc1ccccc1 → CS[C@@H]1C=C[C@@H](C#N)C=C1: 242